Calculated relative energies of isomers, kcal/mol (electronic energies, gas phase; best shapes found; ±0.6 kcal/mol)

CC1=C(C)C(=S)C(=O)C1  0.0
C=C1CC=C(S)C(=O)C1  5.0
C=C1CCC(=S)C(=O)C1  14.8
C[C@]12C=C(O)C(=S)[C@H]1C2  15.3
C[C@]12CC(=O)C(=S)[C@H]1C2  15.6
CC12CC1C1[S+]3C2C13[O-]  30.4
CC1(CC(O)=C=S)C=C1  82.5